Lowest calculated barriers found (gas phase, no zero-point energy; products apart; machine-learned potential)

Reactant: O=NC(CF)Oc1ccccc1
Product: O=C1C=CC=CC1O/N=C/CF
Barrier: 191 ± 9 kJ/mol
Reaction energy: 28 ± 4 kJ/mol

Reactant: O=NC(CF)Oc1ccccc1
Product: O/N=C(/CF)Oc1ccccc1
Barrier: 215 ± 4 kJ/mol
Reaction energy: -76 ± 4 kJ/mol

Reactant: O=NC(CF)Oc1ccccc1
Product: FCC1=NOC2(C=CC=CC2)O1
Barrier: 243 ± 4 kJ/mol
Reaction energy: -22 ± 4 kJ/mol

Reactant: O=NC(CF)Oc1ccccc1
Product: O=C1C=CC=CC1.O=N/C=C/F
Barrier: 252 ± 4 kJ/mol
Reaction energy: 128 ± 4 kJ/mol

Reactant: O=NC(CF)Oc1ccccc1
Product: O/N=C(\CF)Oc1ccccc1
Barrier: 258 ± 4 kJ/mol
Reaction energy: -69 ± 4 kJ/mol

Reactant: O=NC(CF)Oc1ccccc1
Product: O=C1C=CC=CC1.O=N/C=C\F
Barrier: 266 ± 4 kJ/mol
Reaction energy: 139 ± 4 kJ/mol

Reactant: O=NC(CF)Oc1ccccc1
Product: C=C(N=O)Oc1ccccc1.F
Barrier: 275 ± 4 kJ/mol
Reaction energy: 30 ± 4 kJ/mol

Reactant: O=NC(CF)Oc1ccccc1
Product: O=N[C@H]1OC2=CCC=C[C@H]2[C@@H]1F
Barrier: 434 ± 4 kJ/mol
Reaction energy: 62 ± 4 kJ/mol

Reactant: CC(N=O)P(C)C
Product: C/C=N/O.C=PC
Barrier: 133 ± 2 kJ/mol
Reaction energy: 66 ± 2 kJ/mol

Reactant: CC(N=O)P(C)C
Product: C/C=N\O.C=PC
Barrier: 137 ± 2 kJ/mol
Reaction energy: 67 ± 2 kJ/mol

Reactant: CC(N=O)P(C)C
Product: C/C(=[NH+]\[O-])P(C)C
Barrier: 195 ± 2 kJ/mol
Reaction energy: -36 ± 2 kJ/mol

Reactant: CC(N=O)P(C)C
Product: CC1P(C)[N+]1(C)[O-]
Barrier: 229 ± 2 kJ/mol
Reaction energy: 77 ± 2 kJ/mol

Reactant: CC(N=O)P(C)C
Product: C/C(=N/O)P(C)C
Barrier: 242 ± 2 kJ/mol
Reaction energy: -63 ± 2 kJ/mol

Reactant: O=CCCN=O
Product: OC1CC=NO1
Barrier: 147 ± 2 kJ/mol
Reaction energy: -98 ± 2 kJ/mol

Reactant: O=CCCN=O
Product: O=[NH+]C/C=C\[O-]
Barrier: 178 ± 2 kJ/mol
Reaction energy: 108 ± 2 kJ/mol

Reactant: O=CCCN=O
Product: O=CC/C=[NH+]/[O-]
Barrier: 228 ± 2 kJ/mol
Reaction energy: -10 ± 2 kJ/mol

Reactant: O=CCCN=O
Product: O=CC/C=N/O
Barrier: 257 ± 2 kJ/mol
Reaction energy: -59 ± 2 kJ/mol

Reactant: O=CCCN=O
Product: O=NC/C=C/O
Barrier: 296 ± 2 kJ/mol
Reaction energy: 38 ± 2 kJ/mol

Reactant: NCC(CC(F)F)N=O
Product: C=N.O/N=C/CC(F)F
Barrier: 130 ± 3 kJ/mol
Reaction energy: 28 ± 3 kJ/mol

Reactant: NCC(CC(F)F)N=O
Product: [NH2+]=CC(CC(F)F)N[O-]
Barrier: 174 ± 3 kJ/mol
Reaction energy: 110 ± 9 kJ/mol

Reactant: NCC(CC(F)F)N=O
Product: NC/C(CC(F)F)=N\O
Barrier: 266 ± 3 kJ/mol
Reaction energy: -75 ± 3 kJ/mol

Reactant: NCC(CC(F)F)N=O
Product: F.NCC(/C=C/F)N=O
Barrier: 291 ± 3 kJ/mol
Reaction energy: 88 ± 3 kJ/mol

Reactant: N#CC(CC(F)F)N=O
Product: N#C/C=C/C(F)F.N=O
Barrier: 192 ± 3 kJ/mol
Reaction energy: 103 ± 3 kJ/mol

Reactant: N#CC(CC(F)F)N=O
Product: N#C/C(CC(F)F)=[NH+]\[O-]
Barrier: 212 ± 3 kJ/mol
Reaction energy: -29 ± 3 kJ/mol

Reactant: N#CC(CC(F)F)N=O
Product: N#C/C(CC(F)F)=N/O
Barrier: 262 ± 3 kJ/mol
Reaction energy: -74 ± 3 kJ/mol

Reactant: N#CC(CC(F)F)N=O
Product: F.N#CC(/C=C/F)N=O
Barrier: 292 ± 3 kJ/mol
Reaction energy: 96 ± 3 kJ/mol

Reactant: CC#CC(CCl)N=O
Product: Cc1cc(CCl)no1
Barrier: 155 ± 3 kJ/mol
Reaction energy: -266 ± 2 kJ/mol

Reactant: CC#CC(CCl)N=O
Product: CC#C/C(CCl)=[NH+]\[O-]
Barrier: 194 ± 2 kJ/mol
Reaction energy: -34 ± 2 kJ/mol

Reactant: CC#CC(CCl)N=O
Product: CC#C/C=C/Cl.N=O
Barrier: 195 ± 2 kJ/mol
Reaction energy: 100 ± 2 kJ/mol

Reactant: CC#CC(CCl)N=O
Product: C=C=C1C(CCl)N1O
Barrier: 221 ± 2 kJ/mol
Reaction energy: 78 ± 2 kJ/mol

Reactant: CC#CC(CCl)N=O
Product: CC#C/C(CCl)=N/O
Barrier: 258 ± 2 kJ/mol
Reaction energy: -72 ± 2 kJ/mol